Calculated start, saddle point and product (electronic energies, gas phase; from a machine-learned potential, ±3 kJ/mol)

C=C(/C=N\CF)C1C=N1 → C/C(=C\N=C\F)C1C=N1 ([1,5] hydrogen shift)

16
reactant, positions in Å
C -1.322 -0.030 0.034
C -0.033 -0.250 0.324
C 1.003 0.807 0.328
N 1.138 1.822 -0.431
C 0.224 2.081 -1.494
F 0.880 2.830 -2.444
C 0.465 -1.594 0.717
C -0.282 -2.455 1.614
N -0.450 -2.801 0.421
H -1.692 0.955 -0.203
H -2.037 -0.841 0.059
H 1.784 0.676 1.074
H -0.141 1.176 -1.986
H -0.613 2.681 -1.133
H 1.523 -1.776 0.571
H -0.626 -2.711 2.604

16
transition state, 128 kJ/mol above the reactant
C -1.065 0.090 -0.328
C 0.136 -0.142 0.377
C 1.175 0.795 0.289
N 1.228 1.740 -0.633
C 0.144 2.041 -1.355
F 0.438 2.578 -2.566
C 0.483 -1.493 0.885
C -0.460 -2.308 1.625
N -0.392 -2.691 0.432
H -1.672 0.948 -0.065
H -1.647 -0.782 -0.605
H 2.106 0.597 0.808
H -0.531 0.855 -1.400
H -0.672 2.601 -0.907
H 1.540 -1.715 0.966
H -0.993 -2.546 2.532

16
product, -42 kJ/mol relative to the reactant
C -1.092 -0.215 -0.685
C 0.215 -0.289 0.042
C 1.281 0.483 -0.219
N 1.357 1.486 -1.206
C 0.621 2.485 -1.073
F 0.624 3.445 -1.993
C 0.355 -1.324 1.088
C -0.784 -1.914 1.762
N -0.359 -2.690 0.873
H -1.898 0.111 -0.024
H -1.364 -1.205 -1.053
H 2.220 0.300 0.286
H -1.044 0.465 -1.531
H -0.064 2.706 -0.258
H 1.331 -1.399 1.551
H -1.575 -1.876 2.496

Changing bonds at start, saddle and product (Å; atoms numbered as listed): C5–H13 1.09, 1.37, 2.66; C1–H13 2.63, 1.42, 1.09


C=C1OC2CCN12 → C1=NCC1.C=C=O (retro-[2+2] cycloaddition)

14
reactant, positions in Å
C -1.908 -0.440 1.358
C -0.807 -0.644 0.651
O -0.603 -1.462 -0.449
C 0.738 -0.942 -0.522
C 0.903 0.306 -1.392
C 0.648 1.130 -0.109
N 0.522 -0.129 0.714
H -2.832 -0.921 1.085
H -1.861 0.198 2.225
H 1.477 -1.738 -0.540
H 0.155 0.386 -2.175
H 1.896 0.424 -1.815
H -0.256 1.735 -0.087
H 1.497 1.720 0.223

14
transition state, 135 kJ/mol above the reactant
C -1.802 -0.420 1.542
C -0.890 -0.833 0.642
O -0.933 -1.770 -0.272
C 0.849 -0.841 -0.649
C 1.122 0.409 -1.431
C 0.521 1.148 -0.197
N 0.366 -0.185 0.436
H -2.805 -0.810 1.500
H -1.516 0.247 2.340
H 1.236 -1.845 -0.706
H 0.490 0.493 -2.314
H 2.159 0.594 -1.706
H -0.435 1.635 -0.362
H 1.203 1.800 0.342

14
product, -3 kJ/mol relative to the reactant
C -2.264 -0.979 1.826
C -1.693 -1.808 0.984
O -1.209 -2.568 0.250
C 0.842 -0.431 -0.863
C 1.572 0.705 -1.519
C 0.824 1.501 -0.419
N 0.211 0.220 0.052
H -3.120 -1.309 2.387
H -1.846 0.008 1.917
H 0.786 -1.500 -1.036
H 1.281 0.923 -2.544
H 2.657 0.685 -1.444
H 0.078 2.211 -0.767
H 1.448 1.963 0.343

Changing bonds at start, saddle and product (Å; atoms numbered as listed): C2–N7 1.43, 1.43, 2.93; O3–C4 1.44, 2.05, 3.16


C#C/N=C(/N=O)NC → C=C=N/C(N=O)=N/C ([1,5] hydrogen shift)

13
reactant, positions in Å
C 1.741 1.451 -2.104
C 1.301 1.554 -0.981
N 0.819 1.679 0.259
C 0.155 0.668 0.724
N -0.270 0.899 2.102
O -0.577 -0.115 2.690
N -0.104 -0.482 0.078
C -1.039 -1.541 0.435
H 2.152 1.425 -3.082
H 0.263 -0.492 -0.862
H -1.240 -2.108 -0.469
H -0.628 -2.204 1.189
H -1.978 -1.136 0.801

13
transition state, 145 kJ/mol above the reactant
C 1.386 0.947 -1.867
C 1.265 1.600 -0.782
N 0.816 1.783 0.381
C 0.094 0.684 0.782
N -0.392 0.908 2.161
O -0.745 -0.109 2.707
N -0.114 -0.316 0.013
C -0.908 -1.491 0.321
H 1.877 0.887 -2.812
H 0.645 0.109 -1.298
H -1.107 -2.013 -0.610
H -0.370 -2.157 0.992
H -1.855 -1.234 0.793

13
product, -9 kJ/mol relative to the reactant
C 1.850 1.176 -2.131
C 0.965 1.312 -1.180
N 0.138 1.530 -0.301
C -0.320 0.480 0.517
N -0.573 1.000 1.874
O -0.177 0.254 2.740
N -0.630 -0.657 0.074
C -1.175 -1.709 0.912
H 2.894 1.349 -1.929
H 1.529 0.880 -3.117
H -1.935 -2.230 0.337
H -0.375 -2.415 1.128
H -1.595 -1.373 1.859

Bond lengths, start to saddle to product (Å; atoms in order): N7–H10 1.01, 1.57, 4.15; C1–H10 2.74, 1.25, 1.08